Isomers by computed energy, kcal/mol (electronic energies, gas phase; best shapes found; ±0.6 kcal/mol)

isomer,energy
O=CC[C@@H]1CN=C[C@H]1Cl,0.0
N=C[C@@H](Cl)[C@H]1C=COC1,13.9
C=C(CC=O)C(Cl)C=N,14.7
C=C(/C=C\O)C(Cl)C=N,16.8
C=C(/C=C/O)C(Cl)C=N,20.4

---

isomer,energy
CC#CCC(=N)SC,0.0
CC#CC(=N)CSC,4.4
CC#C/C=C(/N)SC,4.9
C=C=C=CC(N)SC,22.8
CC#C[C@@H]1N[C@@H]1SC,24.4
C/C=C1\[C@H]2[C@@H](SC)N12,36.6

---

isomer,energy
CC1=CC2=C(S1)C(Cl)C2,0.0
C=CC#CC(=S)C(C)Cl,27.6
CC=C=C1CC(Cl)C1=S,31.1
C=CC#CCC(Cl)C=S,33.5
CC=C=C1CC(Cl)=C1S,35.5

---

isomer,energy
S/C=N/Cc1ccco1,0.0
O=C/C=C\C=C\NC=S,0.2
NC(C=S)c1ccco1,2.1
S[C@@H]1N[C@@H]1c1ccco1,13.1

---

isomer,energy
CN(C)C(=N)CB(O)O,0.0
CN(C)[C@@H]1N[C@@H]1B(O)O,24.1
C[N+](C)(/C=C/[NH-])B(O)O,47.5

---

isomer,energy
NCC/N=C/CO,0.0
NC[C@@H]1N[C@@H]1CO,13.2
NC/C=[NH+]\[CH-]CO,35.3

---

isomer,energy
COCC/N=C/O,0.0
COC[C@@H]1N[C@H]1O,20.2
COC[CH-]/[NH+]=C\O,40.3

---

isomer,energy
CCC(CCC=O)C(=N)C=O,0.0
CC[C@@H]1C[C@@H](C=O)[C@]1(N)C=O,5.4
CCC(CCC=O)C(N)=C=O,10.5
CCC(C/C=C/O)C(N)=C=O,19.9

---

isomer,energy
NCC1C[SiH2]N1,0.0
NC/C=N/C[SiH3],22.0
NC[C@@H]1N[C@H]1[SiH3],32.2
[NH3+]C[C-]1NC1[SiH3],107.8

---

isomer,energy
C1=CCC(C2CCC2)NC1,0.0
C=CCCC(=N)C1CCC1,6.5
C=C/C=C/C(N)C1CCC1,11.1
C=CC[C@@H]1N[C@@H]1C1CCC1,26.9
C[C@@H]1C[C@H]2[C@@H](C3CCC3)N12,31.0